Calculated reaction energies (gas phase, no zero-point energy; ±2 kJ/mol)

# C1=C2[C-]3COC[N+]123

| product | reaction energy (kJ/mol) |
|---|---|
| C#CC1=NCOC1 | -402 |
| C1#CCOCN=C1 | -276 |

* * *

# F[C@]12C=C[C@H]1O2

| product | reaction energy (kJ/mol) |
|---|---|
| FC1=C[C@H]2O[C@@H]12 | -1 |

* * *

# CC1=CCN(S)C=C1S

| product | reaction energy (kJ/mol) |
|---|---|
| CC1=C(S)C=NCC1S | -58 |
| C=C/C(C)=C(S)\C=N\S | 46 |
| CC1=C(S)CN(S)C=C1 | -7 |